Calculated barriers (gas phase, no zero-point energy; relative to separate molecules; ±0.9 kcal/mol)

Reactant: C1=CCC=C1.FC(F)(F)/C=C/CCl
Product: FC(F)(F)[C@H]1[C@H](CCl)[C@H]2C=C[C@@H]1C2
Barrier: 16 kcal/mol

Reactant: C1=CCC=C1.FC(F)(F)/C=C/CCl
Product: FC(F)(F)[C@H]1[C@H](CCl)[C@@H]2C=C[C@H]1C2
Barrier: 18 kcal/mol